Lowest calculated barriers found (gas phase, electronic energies; products apart)

**S[C@H]1CN[C@H]1Br**

| product | barrier (kcal/mol) | reaction energy (kcal/mol) |
|---|---|---|
| Br.SC1C=NC1 | 20.7 ± 0.4 | 20.3 ± 0.5 |
| S/C=C/NCBr | 46.4 ± 0.4 | -6.3 ± 0.4 |
| S[C@H](Br)[C@H]1CN1 | 60.9 ± 0.6 | 5.8 ± 0.4 |

**C#C/C(C)=C1\NC(Br)(C#N)O1**

| product | barrier (kcal/mol) | reaction energy (kcal/mol) |
|---|---|---|
| C#C/C(C)=C([O-])\[NH+]=C(\Br)C#N | 29.2 ± 0.8 | 2.9 ± 2.2 |
| C#C/C(C)=C([O-])\[NH+]=C(/Br)C#N | 31.9 ± 2.1 | 5.2 ± 2.1 |
| C#CC(C)=C=N.N#CC(=O)Br | 42.1 ± 0.8 | 10.3 ± 0.8 |